[R]CC(=O)S ([1,3] hydrogen shift): calculated barriers for 35 substituents R (electronic energies, gas phase; closed-shell steps only; lowest routes found; from a machine-learned potential)

R = chloro: O=C(S)CCl → O/C(S)=C/Cl

barrier, kcal/mol
COC(=O)CC(=O)S → COC(=O)/C=C(/O)S: 60.3 ± 0.6
O=C(O)CC(=O)S → O=C(O)/C=C(/O)S: 62.0 ± 0.5
N#CCC(=O)S → N#C/C=C(/O)S: 62.4 ± 0.4
CS(=O)(=O)CC(=O)S → CS(=O)(=O)/C=C(/O)S: 62.9 ± 0.6
O=C(S)CB(O)O → O[B-](O)=CC(O)=[SH+]: 63.3 ± 0.5
C#CCC(=O)S → C#C/C=C(/O)S: 63.6 ± 0.4
O=C(S)CS → O/C(S)=C/S: 64.5 ± 0.3
CC#CCC(=O)S → CC#C/C=C(/O)S: 64.7 ± 0.5
O=C(S)Cc1cccs1 → O/C(S)=C/c1cccs1: 64.9 ± 0.6
O=C(S)CC(F)(F)F → O/C(S)=C/C(F)(F)F: 65.0 ± 0.6
O=C(S)Cc1ccncc1 → O/C(S)=C/c1ccncc1: 65.3 ± 0.7
O=C(S)CBr → O/C(S)=C/Br: 65.5 ± 0.3
O=C(S)CCl → O/C(S)=C/Cl: 66.7 ± 0.3
CSCC(=O)S → CS/C=C(/O)S: 66.9 ± 0.4
O=C(S)Cc1ccco1 → O/C(S)=C/c1ccco1: 67.0 ± 0.6
Cc1ccc(CC(=O)S)cc1 → Cc1ccc(/C=C(/O)S)cc1: 67.0 ± 0.8
COCCC(=O)S → COC/C=C(/O)S: 67.4 ± 0.5
O=C(S)Cc1ccc(F)cc1 → O/C(S)=C/c1ccc(F)cc1: 67.5 ± 0.8
NCCC(=O)S → NC/C=C(/O)S: 67.7 ± 0.4
O=C(S)CC(F)F → O/C(S)=C/C(F)F: 68.1 ± 0.5
O=C(S)COC(F)(F)F → O/C(S)=C/OC(F)(F)F: 68.5 ± 0.6
NCC(=O)S → N/C=C(/O)S: 70.0 ± 0.3
O=C(S)COc1ccccc1 → O/C(S)=C/Oc1ccccc1: 70.1 ± 0.8
O=C(S)CO → O/C=C(/O)S: 70.4 ± 0.4
N#CCCC(=O)S → N#CC/C=C(/O)S: 70.7 ± 0.5
CC(=O)OCC(=O)S → CC(=O)O/C=C(/O)S: 70.7 ± 0.6
COCC(=O)S → CO/C=C(/O)S: 70.7 ± 0.4
CC(=O)S → C=C(O)S: 70.7 ± 0.3
O=C(S)CC1CCC1 → O/C(S)=C/C1CCC1: 70.8 ± 0.6
CC(C)CC(=O)S → CC(C)/C=C(/O)S: 70.9 ± 0.5
CCCC(=O)S → CC/C=C(/O)S: 71.0 ± 0.4
O=C(S)CF → O/C(S)=C/F: 71.1 ± 0.3
CCC(=O)S → C/C=C(/O)S: 71.1 ± 0.4
O=C(S)CCc1ccccc1 → O/C(S)=C/Cc1ccccc1: 71.8 ± 0.8
O=C(S)CCO → OC/C=C(/O)S: 73.2 ± 0.4